Loss of hydrogen sulfide, calculated (gas phase, no zero-point energy; reactants and products apart; closed-shell steps only; from a machine-learned potential, ±0.6 kcal/mol)

(reaction energy; kcal/mol)
CC1C(N)=C1CS | C=C1C(C)=C1N.S | 17.5
NC(N)(S)CCO | NC(N)=CCO.S | 14.7
COC(C)(S)C[SiH](C)C | C=C(C[SiH](C)C)OC.S | 16.1
NN[C@@]1(N)C[C@H]1S | C=C/C(N)=N/N.S | -7.0
CCOC(=O)CC(C)(O)S | CCOC(=O)CC(C)=O.S | 11.8
CCNCCBr.CN=C=C(O)S | CCNCCBr.CN=C=C=O.S | 25.1